Isomers, calculated energies in kcal/mol (gas phase, electronic energies; best shapes found; ±0.6 kcal/mol)

| isomer | energy |
|---|---|
| NC(=O)C(Cl)CC[SiH2]F | 0.0 |
| N[C@H]1O[SiH2]CC[C@@]1(F)Cl | 27.3 |
| NC(=O)C(F)(Cl)CC[SiH3] | 51.3 |
| N=C(O)C(F)(Cl)CC[SiH3] | 64.3 |